Computed reactant, transition state and product (electronic energies, gas phase; ±1.4 kcal/mol)

CCCC(C)=C=C1CN1 → C=[NH+][C-]=C=C(C)CCC (ring opening)

22
reactant, positions in Å
C -3.125 -0.138 1.217
C -1.787 0.531 0.942
C -0.665 -0.494 0.781
C 0.670 0.124 0.449
C 1.261 1.072 1.458
C 1.288 -0.155 -0.677
C 1.890 -0.435 -1.785
C 2.128 -0.276 -3.206
N 2.836 -1.312 -2.384
H -3.409 -0.792 0.392
H -3.076 -0.748 2.120
H -3.918 0.596 1.352
H -1.546 1.214 1.758
H -1.850 1.134 0.034
H -0.934 -1.207 -0.000
H -0.569 -1.059 1.714
H 0.651 1.972 1.550
H 2.269 1.367 1.177
H 1.295 0.601 2.443
H 2.775 0.510 -3.567
H 1.355 -0.606 -3.888
H 2.432 -2.231 -2.534

22
transition state, 40.7 kcal/mol above the reactant
C -3.088 0.267 1.064
C -1.649 0.749 0.974
C -0.671 -0.418 0.846
C 0.751 0.005 0.597
C 1.385 0.951 1.574
C 1.428 -0.459 -0.478
C 2.042 -0.963 -1.434
C 1.779 -0.704 -3.517
N 2.664 -1.289 -2.593
H -3.373 -0.268 0.156
H -3.219 -0.416 1.904
H -3.782 1.097 1.194
H -1.402 1.339 1.860
H -1.531 1.412 0.114
H -0.992 -1.073 0.035
H -0.715 -1.008 1.769
H 0.903 1.930 1.541
H 2.442 1.083 1.361
H 1.276 0.578 2.596
H 1.771 0.371 -3.533
H 0.979 -1.279 -3.963
H 2.971 -2.238 -2.722

22
product, 21.0 kcal/mol relative to the reactant
C -2.905 1.087 1.123
C -1.399 1.141 0.912
C -0.770 -0.251 0.928
C 0.717 -0.242 0.696
C 1.585 0.440 1.718
C 1.240 -0.792 -0.394
C 1.766 -1.434 -1.355
C 1.316 -1.447 -3.734
N 2.087 -1.314 -2.650
H -3.388 0.520 0.327
H -3.148 0.600 2.068
H -3.343 2.084 1.138
H -0.944 1.757 1.689
H -1.172 1.621 -0.043
H -1.250 -0.874 0.171
H -0.972 -0.714 1.901
H 1.418 1.519 1.723
H 2.638 0.260 1.521
H 1.348 0.074 2.720
H 0.263 -1.613 -3.595
H 1.802 -1.530 -4.688
H 3.077 -1.225 -2.832

Changing bonds at start, saddle and product (Å; atoms numbered as listed): C7-C8 1.45, 2.12, 2.42